Ring opening, calculated (electronic energies, gas phase; from a machine-learned potential)

(reaction energy; kcal/mol)
C=CC1=C(S)CO1>>C=CC(=O)C(=C)S  -26 ± 1
CCOCCN1CN1>>[CH2-]/[NH+]=N\CCOCC  4 ± 1
C=C(C)N1C=CC1>>C=C/C=N/C(=C)C  -21 ± 1
C[C@@H](N)[C@@H]1CC(F)=N1>>C=C(F)/N=C/C(C)N  0 ± 1
N=CCN1NSSC1C[SiH3]>>N=CCN([NH+]=S)C([S-])C[SiH3]  43 ± 2
FC12CC=C1CO2>>C=CC1=C(F)OC1  -33 ± 1